Easiest reactions found, calculated (gas phase, electronic energies; reactants and products apart; closed-shell steps only; machine-learned potential)

# OC(S)(C[SiH3])OCF

| product | reaction energy (kcal/mol) | barrier (kcal/mol) |
|---|---|---|
| O=C(C[SiH3])OCF.S | -5 ± 1 | 34 ± 1 |
| FCOC(=S)C[SiH3].O | 4 ± 1 | 35 ± 1 |
| O=C(S)C[SiH3].OCF | 3 ± 1 | 37 ± 1 |
| C=C(O)S.FCO[SiH3] | -1 ± 1 | 38 ± 1 |
| OC(=S)C[SiH3].OCF | 4 ± 1 | 38 ± 1 |

# CCC(C)(N)NPS

| product | reaction energy (kcal/mol) | barrier (kcal/mol) |
|---|---|---|
| CC/C(C)=N/PS.N | 14 ± 1 | 46 ± 1 |
| C/C=C(/C)N.NPS | 16 ± 1 | 54 ± 1 |
| CCC(C)=N.NPS | 13 ± 1 | 56 ± 1 |
| CCC(C)(N)N=P.S | 40 ± 1 | 57 ± 1 |
| C=C(CC)NPS.N | 16 ± 1 | 75 ± 1 |
| C/C(N)=N/PS.CC | 8 ± 1 | 88 ± 1 |
| C.CC/C(N)=N\PS | 7 ± 1 | 90 ± 1 |

# CC(C)(O)C(=C=S)C=S

| product | reaction energy (kcal/mol) | barrier (kcal/mol) |
|---|---|---|
| CC(C)(O)C1=CSC1=S | -1 ± 1 | 10 ± 1 |
| CC(C)=O.S=C=C=CS | 23 ± 1 | 28 ± 1 |
| CC(C)=O.S=CC#CS | 28 ± 1 | 38 ± 1 |
| CC1(O)CC1(C=S)C=S | 7 ± 1 | 55 ± 2 |
| CC(=S)/C(C=S)=C(\C)O | -14 ± 1 | 59 ± 1 |

# N=C1NC1(Cl)C#CF

| product | reaction energy (kcal/mol) | barrier (kcal/mol) |
|---|---|---|
| N=C(Cl)C(=N)C#CF | -30 ± 1 | 37 ± 1 |
| N=C(Cl)C#CF.[C-]#[NH+] | -3 ± 1 | 38 ± 1 |
| N=C1NC(F)=C=C1Cl | -35 ± 1 | 38 ± 2 |

# CS[C@@]1(F)OC[C@H]1F

| product | reaction energy (kcal/mol) | barrier (kcal/mol) |
|---|---|---|
| CSC1=C(F)CO1.F | 30 ± 1 | 57 ± 1 |
| C=CF.CSC(=O)F | -9 ± 1 | 63 ± 1 |
| CSCC(F)C(=O)F | -27 ± 1 | 64 ± 1 |
| C=O.CS/C(F)=C\F | 26 ± 1 | 64 ± 1 |
| CSC(F)(F)C1CO1 | 5 ± 1 | 73 ± 1 |
| CSC1(F)C=CO1.F | 20 ± 1 | 80 ± 1 |
| CF.FC1COC1=S | 19 ± 1 | 83 ± 1 |
| CS/C(F)=C(\F)CO | 3 ± 1 | 91 ± 1 |

# CCCC(C)(F)SC

| product | reaction energy (kcal/mol) | barrier (kcal/mol) |
|---|---|---|
| C=C(CCC)SC.F | 14 ± 1 | 63 ± 1 |
| CC/C=C(/C)SC.F | 15 ± 1 | 63 ± 1 |
| CC/C=C(\C)F.CS | 24 ± 1 | 69 ± 1 |
| C=C(F)CCC.CS | 25 ± 1 | 71 ± 1 |

# C=C(CC)CN.COCN=C=O

| product | reaction energy (kcal/mol) | barrier (kcal/mol) |
|---|---|---|
| C/C=C(/CN)CC(=O)NCOC | -21 ± 1 | 37 ± 1 |
| CCC(CN)CCOCN=C=O | -23 ± 1 | 97 ± 1 |

# C=COCC(=C=S)CC

| product | reaction energy (kcal/mol) | barrier (kcal/mol) |
|---|---|---|
| CCC1=C([S-])CC=[O+]C1 | 14 ± 1 | 18 ± 1 |
| C=C(CC)C(=S)CC=O | -22 ± 1 | 34 ± 1 |
| C=C1OCC(CC)=C1S | -28 ± 1 | 46 ± 1 |
| C=C(C=S)CC.C=C=O | 0 ± 1 | 53 ± 1 |
| C=COCC1(C=S)CC1 | 2 ± 1 | 54 ± 2 |
| C=C.C=COCC#CS | 43 ± 1 | 59 ± 1 |
| C[C@@H]1OCC(=C=S)[C@H]1C | -19 ± 1 | 87 ± 1 |